Computed reactant, transition state and product (electronic energies, gas phase; ±1.8 kJ/mol)

O=NC=C=NO → Oc1cnon1

8
reactant, positions in Å
O -0.46 -0.10 2.17
N 0.28 -0.98 1.79
C 0.65 -0.90 0.39
C 0.37 0.17 -0.33
N 0.24 1.28 -0.84
O -0.91 1.58 -1.56
H 1.19 -1.75 0.01
H -1.52 0.83 -1.46

8
transition state, 154 kJ/mol above the reactant
O -0.04 -0.06 2.27
N 0.23 -1.05 1.59
C 0.50 -0.82 0.23
C 0.27 0.42 -0.25
N -0.02 1.64 -0.23
O -0.49 0.92 -1.62
H 0.83 -1.65 -0.37
H -1.43 0.75 -1.45

8
product, -308 kJ/mol relative to the reactant
O 0.11 0.50 1.76
N 0.65 -0.72 1.47
C 0.47 -0.90 0.19
C -0.20 0.24 -0.32
N -0.42 1.09 0.64
O -0.57 0.43 -1.59
H 0.80 -1.78 -0.31
H -1.01 1.28 -1.66

Changing bonds at start, saddle and product (Å; atoms numbered as listed): N5-O6 1.39, 1.63, 2.33; O1-N5 3.38, 3.03, 1.38; C4-O6 2.27, 1.64, 1.34